Calculated reactions, lowest barriers found (gas phase, no zero-point energy; reactants and products apart; ±1 kcal/mol)

reaction, reaction energy, barrier (kcal/mol)
FB(F)F.O=C1C=C(B(O)O)C(=O)O1 -> O=C1C=C(B(O)F)C(=O)O1.OB(F)F | 9.7 | 8.8
FB(F)F.O=C1C=C(B(O)O)C(=O)O1 -> O=C1OC(OB(F)F)=CC1(F)B(O)O | 29.8 | 80.7
FB(F)F.O=C1C=C(B(O)O)C(=O)O1 -> O=C1OC(=[OH+])C([B-](F)(F)F)=C1B(O)O | 20.0 | 80.8
FB(F)F.O=C1C=C(C2CC2)C(=O)O1 -> O=C1C=C(C2CC2)C(F)(OB(F)F)O1 | 6.0 | 22.9
FB(F)F.O=C1C=C(C2CC2)C(=O)O1 -> O=C1OC(OB(F)F)=C(C2CC2)C1F | 25.3 | 77.8
FB(F)F.O=C1C=C(C2CC2)C(=O)O1 -> OC1=C[C@@]2(C(O[B-](F)(F)F)=[O+]1)[C@H]1C[C@H]12 | 35.6 | 108.4
CP(C)C1=CC(=O)OC1=O.FB(F)F -> CP(C)C1=CC(=O)OC1(F)OB(F)F | 6.5 | 26.0
CP(C)C1=CC(=O)OC1=O.FB(F)F -> C=P(C)=C1CC(=O)[O+]=C1O[B-](F)(F)F | 13.0 | 60.5